Computed reactant, transition state and product (electronic energies, gas phase; from a machine-learned potential, ±0.7 kcal/mol)

CSC[C@@](F)(S)[C@@H](C)N(F)F → CSCC(=S)C(C)N(F)F.F (loss of hydrogen fluoride)

Reactant (Å):
C -1.86 0.42 2.55
S -0.26 -0.42 2.55
C 0.41 0.16 0.97
C 0.37 -0.87 -0.15
F 1.21 -1.90 0.22
S -1.28 -1.59 -0.42
C 0.84 -0.36 -1.53
C -0.16 0.48 -2.30
N 2.12 0.40 -1.58
F 3.01 -0.23 -0.72
F 1.88 1.61 -0.91
H -1.72 1.50 2.52
H -2.47 0.10 1.71
H -2.35 0.15 3.48
H 1.45 0.42 1.15
H -0.12 1.06 0.68
H -1.35 -2.02 0.85
H 1.09 -1.26 -2.10
H 0.32 0.90 -3.18
H -0.54 1.30 -1.69
H -1.00 -0.13 -2.62

Transition state (Å), 46 kcal/mol above it:
C -1.87 -0.37 2.73
S -0.10 -0.38 2.42
C 0.16 0.52 0.87
C -0.14 -0.39 -0.33
F 0.58 -1.80 0.28
S -1.78 -0.73 -0.63
C 0.73 -0.23 -1.58
C 0.11 0.67 -2.65
N 2.13 0.26 -1.45
F 2.71 -0.39 -0.36
F 2.04 1.58 -0.96
H -2.14 0.64 3.01
H -2.38 -0.69 1.83
H -2.03 -1.05 3.57
H 1.20 0.83 0.93
H -0.48 1.40 0.85
H 0.11 -1.55 1.63
H 0.87 -1.23 -1.98
H 0.81 0.79 -3.47
H -0.14 1.64 -2.24
H -0.80 0.20 -3.01

Product (Å), at -1 kcal/mol:
C -1.55 -0.98 2.31
S 0.15 -0.40 2.16
C -0.09 1.07 1.13
C -0.48 0.73 -0.28
F 0.91 -2.75 0.31
S -2.03 0.92 -0.74
C 0.55 0.14 -1.23
C 0.15 0.12 -2.69
N 1.88 0.79 -1.20
F 2.44 0.53 0.06
F 1.62 2.17 -1.12
H -2.16 -0.23 2.80
H -1.97 -1.23 1.34
H -1.51 -1.88 2.92
H 0.85 1.61 1.18
H -0.88 1.67 1.59
H 0.80 -2.05 0.94
H 0.77 -0.88 -0.90
H 0.96 -0.29 -3.28
H -0.08 1.13 -3.04
H -0.74 -0.49 -2.82

Bond lengths, start to saddle to product (Å; atoms in order): C4–F5 1.39, 1.70, 3.80; S6–H17 1.34, 3.05, 4.44; F5–H17 2.64, 1.46, 0.94


C[C@@H]1CC(C)(C)[C@@]1(S)C=O → C[C@@H]1CC(C)(C)[C@H](O)C1=S

Reactant (Å):
C 2.37 1.13 0.65
C 1.33 0.09 0.32
C 0.88 -0.08 -1.14
C -0.56 -0.37 -0.66
C -1.70 0.25 -1.44
C -0.80 -1.87 -0.50
C -0.16 0.32 0.72
S -0.54 2.08 0.86
C -0.65 -0.43 1.94
O -1.63 -0.13 2.58
H 2.12 2.09 0.22
H 3.34 0.82 0.25
H 2.48 1.26 1.73
H 1.63 -0.88 0.73
H 1.36 -0.86 -1.74
H 0.93 0.87 -1.68
H -1.54 1.31 -1.60
H -2.65 0.12 -0.91
H -1.78 -0.24 -2.41
H -1.72 -2.07 0.05
H 0.02 -2.37 0.01
H -0.89 -2.32 -1.49
H -1.78 1.89 1.32
H -0.07 -1.34 2.19

Transition state (Å), 29 kcal/mol above it:
C 2.48 1.18 0.50
C 1.37 0.17 0.32
C 0.85 -0.08 -1.10
C -0.56 -0.45 -0.63
C -1.74 0.17 -1.32
C -0.72 -1.95 -0.45
C -0.01 0.57 0.83
S -0.57 2.23 0.82
C -0.76 -0.24 1.71
O -1.85 0.22 2.21
H 2.19 2.14 0.09
H 3.38 0.84 -0.02
H 2.72 1.32 1.55
H 1.65 -0.78 0.78
H 1.35 -0.85 -1.68
H 0.84 0.86 -1.66
H -1.63 1.25 -1.36
H -2.67 -0.07 -0.80
H -1.79 -0.23 -2.33
H -1.66 -2.21 0.04
H 0.11 -2.40 0.10
H -0.73 -2.40 -1.45
H -1.80 1.23 1.89
H -0.51 -1.26 1.97

Product (Å), at -18 kcal/mol:
C 1.98 1.72 -0.39
C 1.48 0.51 0.39
C 0.95 -0.66 -0.49
C -0.57 -0.75 -0.25
C -1.33 0.26 -1.11
C -1.12 -2.14 -0.47
C 0.31 0.82 1.31
S 0.05 2.16 2.17
C -0.65 -0.34 1.23
O -1.93 -0.08 1.71
H 1.20 2.10 -1.05
H 2.83 1.43 -1.00
H 2.28 2.51 0.28
H 2.29 0.15 1.02
H 1.42 -1.59 -0.20
H 1.17 -0.49 -1.55
H -0.96 1.28 -0.97
H -2.39 0.25 -0.86
H -1.21 0.00 -2.16
H -2.18 -2.18 -0.23
H -0.60 -2.87 0.15
H -1.00 -2.44 -1.52
H -1.88 0.75 2.20
H -0.18 -1.15 1.81

Bond lengths, start to saddle to product (Å; atoms in order): C4–C7 1.59, 1.87, 2.38; S8–H23 1.34, 1.91, 2.40; C4–C9 2.60, 2.36, 1.54; O10–H23 2.39, 1.06, 0.97